Calculated reactions, lowest barriers found (electronic energies, gas phase; reactants and products apart; closed-shell steps only)

From COO.O=CCC(=O)O

| product | barrier (kcal/mol) | reaction energy (kcal/mol) | kind |
|---|---|---|---|
| COOC(O)CC(=O)O | 33.0 ± 0.4 | -18.1 ± 0.4 | addition |
| COOC(O)(O)CC=O | 34.4 ± 0.4 | -4.3 ± 0.4 | addition |
| O=CCC(O)(O)COO | 81.0 ± 0.4 | -2.9 ± 0.4 | addition |

* * *

From C=COC.COC(=O)C=O

| product | barrier (kcal/mol) | reaction energy (kcal/mol) | kind |
|---|---|---|---|
| COC(CC(=O)C=O)OC | 43.4 ± 0.4 | -9.5 ± 0.4 |  |
| COC1=COCC(OC)O1 | 45.1 ± 0.4 | 3.0 ± 0.4 | [4+2] cycloaddition |
| COC(=C=O)OC(C)OC | 49.5 ± 0.4 | 19.2 ± 0.4 | addition |

* * *

From C=COC.CN(C)C=O

| product | barrier (kcal/mol) | reaction energy (kcal/mol) | kind |
|---|---|---|---|
| COCCC(=O)N(C)C | 71.0 ± 0.7 | -21.8 ± 0.6 | addition |
| COC(C)C(=O)N(C)C | 78.5 ± 2.1 | -22.7 ± 0.6 | addition |

* * *

From C=COC.CC(C)(C)C=O

| product | barrier (kcal/mol) | reaction energy (kcal/mol) | kind |
|---|---|---|---|
| COC(CC=O)C(C)(C)C | 70.9 ± 0.4 | -19.1 ± 0.4 |  |
| C=CC(=O)C(C)(C)C.CO | 86.9 ± 0.4 | -8.1 ± 0.4 |  |
| COC(C)C(=O)C(C)(C)C | 87.2 ± 0.6 | -23.6 ± 0.4 | addition |
| COCCCC(C)(C)C=O | 98.4 ± 0.6 | -19.8 ± 0.4 | addition |